Isomers by computed energy, kcal/mol (gas phase, no zero-point energy; best shapes found)

CCN=C=C=C(C)C < C=C(C)C#CNCC < C=C(C)C1=CN1CC
0.0, 1.4 ± 0.6, 33.4 ± 0.6

---

CCCOP(=O)(O)OP(=O)(O)O < CCCOP(=O)([O-])O[P+](O)(O)O < CCC1OP(=O)(O)OP1(O)(O)O
0.0, 17.5 ± 0.8, 25.3 ± 0.8

---

C=NC(=C)C(C)=N < CC(=N)C1=NCC1 < C=NC1=C(C)NC1
0.0, 1.6 ± 0.5, 17.2 ± 0.5

---

C=NCC(=N)F < C=C(F)/N=N/C < CN1CC(F)=N1 < C=[N+]1CC(F)[N-]1 < C[N+]1=CC(F)[N-]1
0.0, 27.8 ± 0.4, 34.1 ± 0.4, 45.9 ± 0.4, 60.7 ± 0.5

---

C=C(OC)C1=CC(C)CC1 < COC1=C2CC[C@H](C)[C@H]2C1 < CCCCC1=C(OC)C=C1
0.0, 20.4 ± 0.4, 63.4 ± 0.4

---

C[C@H]1N[C@H](S)C[C@]1(C)P < C[C@H]1NC[C@H](S)[C@]1(C)P < C/C=N\C[C@H](S)[C@H](C)P < CN[C@H](C)[C@@](C)(P)C=S < C[C@@H](P)[C@@H](C)NCC=S
0.0, 4.3 ± 0.6, 15.0 ± 0.6, 17.9 ± 0.6, 19.6 ± 0.6

---

C=C(N)C(C=O)CC < C/C(N)=C\CCC=O < CC(=N)[C@H]1CC[C@H]1O < C=C(N)[C@H]1CC[C@H]1O
0.0, 0.8 ± 0.6, 7.6 ± 0.6, 12.8 ± 0.6

---

FC1(Br)CC=N/C1=N\S < FC1(Br)CCN=C1N=S < FC1(Br)CCN2S3=NC231 < F[C@H]1C(N=S)=NC[C@H]1Br
0.0, 20.3 ± 2.1, 21.5 ± 2.1, 23.2 ± 2.1

---

C#C/C(C=N)=C\C < C#C/C(C=N)=C/C < C#CC(C=C)C=N < C#CC1=CNC1C
0.0, 2.6 ± 0.5, 11.7 ± 0.5, 18.4 ± 0.5

---

[SiH3]C1CCOC1 < C=CC([SiH3])CO < C[C@H]1OC[C@@H]1[SiH3]
0.0, 7.8 ± 0.4, 14.8 ± 0.4